Computed reactions and barriers (electronic energies, gas phase; products apart; closed-shell steps only; machine-learned potential, ±0.7 kcal/mol)

reactant: C[C:1]1([CH3:2])C=C(Cl)C=[C:3]1SN
product: C[C:1]1=CC(Cl)=C[C:3]1(SN)[CH3:2]
bonds: broken C1-C2; formed C2-C3
reaction energy: 0 kcal/mol
barrier: 46 kcal/mol

reactant: C[C:1]1([CH3:2])C(SN)=CC(Cl)=[CH:3]1
product: C[C:1]1=C(SN)C=C(Cl)[CH:3]1[CH3:2]
bonds: broken C1-C2; formed C2-C3
reaction energy: 0 kcal/mol
barrier: 49 kcal/mol

reactant: CC1(C)[CH:1]=C(Cl)C=[C:2]1S[NH2:3]
product: CC1(C)[CH2:1]C(Cl)=C[C:2]12S[NH:3]2
bonds: broken N3-H4; formed C1-H4, C2-N3
reaction energy: +7 kcal/mol
barrier: 74 kcal/mol

reactant: CC1([CH3:1])[CH:2]=C(Cl)C=[C:3]1SN
product: C[C@]12[CH2:1][C@H:2]1C(Cl)=C[C@@H:3]2SN
bonds: broken C1-H4; formed C1-C2, C3-H4
reaction energy: +12 kcal/mol
barrier: 77 kcal/mol

* * *

reactant: C/C(C(C)O)=[N:1]\[CH2:2][NH2:3]
product: CC(C(C)O)=[NH:1].[CH2:2]=[NH:3]
bonds: broken N1-C2, N3-H4; formed N1-H4
reaction energy: +17 kcal/mol
barrier: 62 kcal/mol

reactant: C/C(=N\CN)[CH:1]([CH3:2])[OH:3]
product: C/C(=N\CN)[CH:1]=[CH2:2].[OH2:3]
bonds: broken C1-O3, C2-H4; formed O3-H4
reaction energy: +16 kcal/mol
barrier: 71 kcal/mol

reactant: C[CH:3](/[C:2](=N/CN)[CH3:1])[OH:4]
product: C[CH:3]=[O:4].NC[N+]#[C-:2].[CH4:1]
bonds: broken C1-C2, C2-C3, O4-H5; formed C1-H5
reaction energy: +36 kcal/mol
barrier: 85 kcal/mol